[R]CC(=O)Cl with hydrogen fluoride: calculated barriers for 20 substituents R (gas phase, electronic energies; reactants and products apart; lowest routes found; ±0.02 eV)

R = dimethylphosphino: CP(C)CC(=O)Cl.F → CP(C)CC(=O)F.Cl

| R | barrier relative to R = H (eV) | reaction energy (eV) |
|---|---|---|
| fluoro | 0.22 | -0.11 |
| dimethylamino | -0.08 | -0.07 |
| isopropyl | -0.05 | -0.14 |
| 4-cyanophenyl | 0.02 | -0.12 |
| methoxymethyl | -0.01 | -0.14 |
| methyl | -0.05 | -0.14 |
| hydroxy | -0.03 | -0.12 |
| H | 0.00 | -0.15 |
| 2-furyl | 0.16 | -0.13 |
| 2-hydroxyethyl | -0.11 | -0.16 |
| benzyl | -0.08 | -0.13 |
| cyano | 0.26 | -0.13 |
| 4-(trifluoromethyl)phenyl | -0.02 | -0.12 |
| difluoromethyl | 0.17 | -0.15 |
| vinyl | -0.03 | -0.13 |
| fluoromethyl | 0.03 | -0.15 |
| dimethylphosphino | -0.05 | -0.07 |
| oxiranyl | -0.01 | -0.14 |
| ethyl | 0.00 | -0.14 |
| formyl | 0.09 | -0.15 |
(R = H: 1.09 eV)